Isomers by computed energy, kJ/mol (electronic energies, gas phase; best shapes found; from a machine-learned potential, ±2 kJ/mol)

isomer,energy
CPC1=CCC(C)=CN1,0
CPC1=NC[C@@]2(C)C[C@@H]12,40
CP[C@@H]1N=C[C@]2(C)C[C@H]12,52
C=C1CC[C@@]2(PC)N[C@@H]12,75
C/P=C1\[CH-]CC(C)=C[NH2+]1,196
C/P=C1/[CH-]CC(C)=C[NH2+]1,215

---

isomer,energy
O=C(CF)CBr,0
O=CC(Br)CF,12
OC/C(Br)=C/F,57
OC/C(Br)=C\F,61
FC1(Br)COC1,93
FCC1(Br)CO1,100

---

isomer,energy
C/C=C\C/C=N/NS,0
C/C=C1/CC1NNS,116
C/C=C1/CC1[NH2+]N[S-],219

---

isomer,energy
COC(=O)C[NH3+],0
C/[O+]=C(\O)CN,40
CO/C(O)=C\[NH3+],96
COCC([NH3+])=O,101

---

isomer,energy
CC(=O)OCN,0
CC1(CN)OO1,343
C/C(=C\N)OO,359
C/C(CN)=[O+]/[O-],441

---

isomer,energy
C=C1CC(C)=NC=P1,0
CC1=CC(=P)CC=N1,3
C=C1C=C(C)N=CP1,17
C=C1C2C(C)=NCP12,38
C=C1P=CN2[C@@H](C)[C@H]12,76